[1,3] hydrogen shift: 15 computed examples (gas phase, no zero-point energy; closed-shell steps only)

(barrier; kcal/mol)
O=CCC(=O)C1CO1 | O=CC/C(O)=C1/CO1 | 72.6 ± 0.3
CC#CC(=O)CC(=O)Cl | CC#C/C(O)=C\C(=O)Cl | 57.1 ± 0.6
O=C(CF)CC(=O)CCl | O=C(CF)C/C(O)=C\Cl | 70.1 ± 0.6
CC1=C(O)O[C@@H](Cl)[C@@H]1C | C[C@H]1[C@H](Cl)OC(=O)[C@H]1C | 63.5 ± 0.6
COCC(=O)CC(=O)F | COCC(=O)/C=C(\O)F | 71.4 ± 0.6
CC(=O)NC(=O)CC=O | CC(=O)/N=C(/O)CC=O | 45.3 ± 0.6
CC(C)C(=O)CC=O | CC(C)=C(O)CC=O | 73.4 ± 0.3
COCC(=O)CC(=O)C1CO1 | COC/C(O)=C\C(=O)C1CO1 | 59.4 ± 0.5
CC(C)C(=O)CC(=O)C(C)C | CC(C)=C(O)CC(=O)C(C)C | 73.6 ± 0.5
COCC(=O)CC(=O)C(F)F | CO/C=C(/O)CC(=O)C(F)F | 71.0 ± 0.8
CC(C)(C)C(=O)CC(=O)[SiH3] | CC(C)(C)C(=O)CC(O)=[SiH2] | 62.0 ± 0.7
O=C(F)CC(=O)F | O=C(F)/C=C(/O)F | 68.9 ± 0.5
COC(=O)C(=O)CC(=O)S(C)(=O)=O | C=S(=O)(O)C(=O)CC(=O)C(=O)OC | 65.6 ± 0.9
O=C(CF)CC(=O)c1ccco1 | O=C(/C=C(/O)CF)c1ccco1 | 63.7 ± 0.8
CC(O)C(O)=C=CN | CC(O)C(=O)/C=C/N | 34.9 ± 0.6